Computed barriers and reaction energies (gas phase, no zero-point energy; reactants and products apart; closed-shell steps only)

reactant: CC1=CO[S:1][C:2]1(C)[OH:3]
product: C/C(=C/O[SH:1])[C:2](C)=[O:3]
bonds: broken S1-C2, O3-H4; formed S1-H4
reaction energy: 10 ± 1 kcal/mol
barrier: 37 ± 1 kcal/mol

reactant: CC1(O)[C:1](C)=C[O:2][S:3]1
product: C[C@]1(O)[C@@:1](C)(C=[O:2])[S:3]1
bonds: broken O2-S3; formed C1-S3
reaction energy: -11 ± 1 kcal/mol
barrier: 40 ± 2 kcal/mol

reactant: CC1=C[O:1][S:2][C:3]1(C)[OH:4]
product: C/C(C=[O:1])=[C:3](\C)[S:2][OH:4]
bonds: broken O1-S2, C3-O4; formed S2-O4
reaction energy: -1 ± 1 kcal/mol
barrier: 45 ± 1 kcal/mol

reactant: CC1=COS[C:1]1([CH3:2])[OH:3]
product: CC1=COS[C:1]1=[CH2:2].[OH2:3]
bonds: broken C1-O3, C2-H4; formed O3-H4
reaction energy: 11 ± 1 kcal/mol
barrier: 56 ± 1 kcal/mol

reactant: C[C:1]1=[CH:2][O:3]S[C:4]1(C)O
product: C[C:1]#[CH:2].C[C:4](O)=S=[O:3]
bonds: broken C1-C4, C2-O3
reaction energy: 46 ± 1 kcal/mol
barrier: 66 ± 1 kcal/mol

---

reactant: CCP(O)C[CH3:2].CNC(=C=S)[BH2:1]
product: CCP(O)C[CH2:2][BH:1]C(=C=S)NC.[H:3][H:4]
bonds: broken B1-H3, C2-H4; formed B1-C2, H3-H4
reaction energy: 3 ± 1 kcal/mol
barrier: 34 ± 1 kcal/mol

---

reactant: CC1N(C)[C:3]1=[CH2:2].OCC(Cl)=C=[NH:1]
product: C[C@@H]1N(C)[C@:3]1([N:1]=C=C(Cl)CO)[CH3:2]
bonds: broken N1-H4; formed N1-C3, H4-C2
reaction energy: -33 ± 1 kcal/mol
barrier: 24 ± 1 kcal/mol

reactant: CC1N(C)[C:4]1=[CH2:3].N=[C:1]=C(Cl)[CH2:2]O
product: C[C@@H]1N(C)[C@:4]1([C:1](=N)/C(Cl)=[CH:2]/O)[CH3:3]
bonds: broken C2-H5; formed C1-C4, H5-C3
reaction energy: -52 ± 1 kcal/mol
barrier: 37 ± 1 kcal/mol

reactant: C=C1C(C)N1C.N=[C:1]=[C:2](Cl)C[OH:3]
product: C=C1C(C)N1C.N=[CH:1][C:2]1(Cl)C[O:3]1
bonds: broken O3-H4; formed C1-H4, C2-O3
reaction energy: 1 ± 1 kcal/mol
barrier: 65 ± 1 kcal/mol

---

reactant: CC=[C:4]=C(C)[NH2:5].O=C1[O:1][C:2]1(Br)[OH:3]
product: C/C=[CH:4]\C(C)=[NH:5].O=C([OH:1])[C:2](Br)=[O:3]
bonds: broken O1-C2, O3-H6, N5-H7; formed O1-H7, H6-C4
reaction energy: -52 ± 1 kcal/mol
barrier: -5 ± 1 kcal/mol

---

reactant: C[C@@:1]12CO[C@@H](C[NH:2]1)C[NH:3]2
product: C[C:1]1=[N:3]CC(C[NH2:2])OC1
bonds: broken C1-N2, N3-H4; formed N2-H4
reaction energy: 2 ± 1 kcal/mol
barrier: 58 ± 1 kcal/mol

reactant: C[C@:1]12NC[C@H](C[NH:3]1)O[CH2:2]2
product: C[C:1]1=[N:3]CC(O[CH3:2])CN1
bonds: broken C1-C2, N3-H4; formed C2-H4
reaction energy: -1 ± 1 kcal/mol
barrier: 76 ± 1 kcal/mol

reactant: C[C@@]12C[O:1][C@@H:2](CN1)[CH2:3]N2
product: CC1(C[OH:1])NC[CH:2]=[CH:3]N1
bonds: broken O1-C2, C3-H4; formed O1-H4
reaction energy: -1 ± 1 kcal/mol
barrier: 78 ± 1 kcal/mol

---

reactant: C[C@@H](F)[C@@:1](C)(C(P)=[O:2])[CH:3](O)[OH:4]
product: CC(F)/[C:1](C)=C(/P)[OH:2].O[CH:3]=[O:4]
bonds: broken C1-C3, O4-H5; formed O2-H5
reaction energy: 11 ± 1 kcal/mol
barrier: 32 ± 1 kcal/mol

reactant: C[C@@H](F)[C@@](C)(C(=[O:1])[PH2:2])C(O)O
product: C[C@@H](F)[C@@](C)(C([OH:1])=[PH:2])C(O)O
bonds: broken P2-H3; formed O1-H3
reaction energy: 8 ± 1 kcal/mol
barrier: 47 ± 1 kcal/mol

reactant: C[C@:3](C(P)=[O:4])(C(O)O)[C@H:2](F)[CH3:1]
product: C/[C:3](=C(\P)[OH:4])C(O)O.F[CH:2]=[CH2:1]
bonds: broken C1-H5, C2-C3; formed O4-H5
reaction energy: 40 ± 1 kcal/mol
barrier: 63 ± 1 kcal/mol

reactant: C[C@@H](F)[C@](C)(C(O)O)[C:1](=[O:2])[PH2:3]
product: C[C@@H](F)[C@](C)(C(O)O)[C@@H:1]1[O:2][PH:3]1
bonds: broken P3-H4; formed C1-H4, O2-P3
reaction energy: 10 ± 1 kcal/mol
barrier: 63 ± 2 kcal/mol

reactant: C[C@@H](F)[C@](C)(C(O)O)[C:1](=[O:2])[PH2:3]
product: C[C@@H](F)[C@](C)(C(O)O)[C@H:1]1[O:2][PH:3]1
bonds: broken P3-H4; formed C1-H4, O2-P3
reaction energy: 7 ± 1 kcal/mol
barrier: 65 ± 2 kcal/mol

reactant: C[C@@H](F)[C@:1](C)(C(O)O)[C:2](=O)[PH2:3]
product: C[C@@H](F)[C@H:1](C)C(O)O.O=[C:2]=[PH:3]
bonds: broken C1-C2, P3-H4; formed C1-H4
reaction energy: 11 ± 1 kcal/mol
barrier: 81 ± 1 kcal/mol